Calculated barriers (gas phase, no zero-point energy; from a machine-learned potential)

Start: COC1=C(C)CC=C1N
- COC1=C(N)C=CC1C: barrier 34.2 ± 0.7 kcal/mol
- COC1=C(N)CC=C1C: barrier 36.0 ± 0.7 kcal/mol
- C=O.CC1=CC(N)=CC1: barrier 82.1 ± 2.1 kcal/mol

---

Start: CCN([C@@H](N)O)[C@H](O)Cl
- CCN(C=O)C(O)Cl.N: barrier 35.0 ± 0.7 kcal/mol
- CCN(C=N)C(O)Cl.O: barrier 46.3 ± 0.6 kcal/mol
- CC[NH+](C(N)O)C([O-])Cl: barrier 50.8 ± 0.6 kcal/mol
- CCNC(O)Cl.N=CO: barrier 52.9 ± 0.6 kcal/mol
- C=C.N[C@@H](O)N[C@H](O)Cl: barrier 81.2 ± 0.6 kcal/mol